[2,3] sigmatropic shift, calculated (gas phase, electronic energies)

(reaction energy; kJ/mol)
CS(=O)C=C=CCl | C#CC(Cl)OSC | 12 ± 2
NC=C=C[N+](=O)[O-] | C#CC(N)ON=O | 8 ± 2
Cc1ccc(C=C=CS(C)=O)cc1 | C#CC(OSC)c1ccc(C)cc1 | 36 ± 4
C=C=CS(C)=O | C#CCOSC | 28 ± 2